Addition, calculated barrier (electronic energies, gas phase; relative to separate molecules; closed-shell steps only; ±4 kJ/mol)

(barrier; kJ/mol)
CB/C(F)=C/C.O/C=C(\O)S | C/C=C(\F)B(C)[C@H](O)[C@@H](O)S | 17
O=CCC(=O)O.OC/N=C(/F)Br | O=CCC(=O)OC(F)(Br)NCO | 76
COn1oc(S)nc1=S.C[C@H]1N[C@]1(O)F | CON1OC(S)=N[C@]1(S)O[C@]1(F)N[C@@H]1C | 166
Br[BH-]1C=[O+]CC1.CC(C)=CSN | C/C(=C\SN)CC1[OH+]CC[BH-]1Br | 235
CC1O/C1=C/N.CO/C=C\OO | CO[C@H](COO)[C@@H](N)C1=C(C)O1 | 244
C=C1C[C@H]2O[C@@H]12.CCNC(=O)F | C[C@@H](C[C@@H]1C[C@H]2O[C@@H]12)NC(=O)F | 371